Ring opening, calculated barrier and reaction energy (gas phase, no zero-point energy; closed-shell steps only; machine-learned potential)

(barrier, reaction energy; kcal/mol)
CC1C=C(CBr)C1 | C=C(/C=C/C)CBr | 34.7 ± 0.5 | -9.9 ± 0.5
CC12SCN1CN2N | C=[N+]1CN(N)C1(C)[S-] | 26.9 ± 0.6 | +15.0 ± 0.6
CC1C=C2CCN=C21 | C/C=C/C1=C=NCC1 | 42.1 ± 0.6 | +32.2 ± 2.1
CC1=CNN(C)C12CO2 | Cc1c[nH][n+](C)c1C[O-] | 8.9 ± 0.7 | +5.2 ± 0.6
C=NC1=CC1(O)CSCC | C=N[C]/C=C(/O)CSCC | 20.8 ± 0.7 | -13.1 ± 0.7
C=CC1=C[C@](C)(C=O)[C@@H]1C | C=CC(/C=C(/C)C=O)=C\C | 22.8 ± 0.4 | -9.0 ± 0.4
FC1COCSC1 | C=[O+]CC(F)C[S-] | 76.6 ± 2.1 | +73.3 ± 2.1